Computed reactions and their energies (electronic energies, gas phase; products apart, ions in contact; closed-shell steps only; from a machine-learned potential)

Start: C[C@]1(CS)NC[C@@H]1O
* C/C(=C\O)CS.C=N, reaction energy 15.6 ± 0.6 kcal/mol
* CNC(C)(C=O)CS, reaction energy -8.4 ± 0.6 kcal/mol
* CC(CS)NCC=O, reaction energy -7.7 ± 0.6 kcal/mol


Start: N#CC1=C[C@]12N[C@@H]2N
* N#C/C=C/C(=N)C=N, reaction energy -60.8 ± 0.6 kcal/mol


Start: C=C(F)C1(F)C=CCC1
* C=C(F)C1=CC=CC1.F, reaction energy 5.3 ± 0.6 kcal/mol
* C=C(F)C1=CCC=C1.F, reaction energy 6.3 ± 0.6 kcal/mol
* C[C@]1(F)[C@@H]2C=CC[C@@]21F, reaction energy 12.5 ± 0.6 kcal/mol
* F[C@H]1C[C@@H]2C=CC[C@]12F, reaction energy 4.6 ± 0.6 kcal/mol


Start: C/C=C(/C=C=O)OC
* COC1=CC(=O)C1C, reaction energy -7.1 ± 0.3 kcal/mol
* C=CC1(OC)C=C1O, reaction energy 41.1 ± 0.3 kcal/mol


Start: O=C(F)[C@]12CN[C@H]1C2
* [O-]/C(F)=C1\CC=[NH+]C1, reaction energy 7.0 ± 0.6 kcal/mol
* O/C(F)=C1\CC=NC1, reaction energy -13.8 ± 0.6 kcal/mol


Start: O=C([SiH3])[Si](S)(CCO)ONO
* OCC[Si@]1(ONO)S[C@@]1(O)[SiH3], reaction energy 5.0 ± 0.8 kcal/mol
* N=O.O=C([SiH3])[Si](O)(S)CCO, reaction energy -5.2 ± 0.8 kcal/mol
* O=C[Si](S)(CCO[SiH3])ONO, reaction energy -25.0 ± 0.8 kcal/mol
* O=C[Si](S)(CCO)ONO[SiH3], reaction energy -18.9 ± 0.8 kcal/mol


Start: C=NC(=C)C(C)(F)N=C=NC
* C=N/C(CN(C)C#N)=C(\C)F, reaction energy -2.4 ± 0.8 kcal/mol
* C=NC(=C)C(=C)F.CN=C=N, reaction energy 21.4 ± 0.8 kcal/mol
* C#CN=C.C/N=C\N=C(\C)F, reaction energy 43.8 ± 0.8 kcal/mol


Start: CSN1CN(P)OC1Br
* CSN(C=O)C[N+]#[PH2].[Br-], reaction energy 14.7 ± 2.1 kcal/mol
* CSN(CN=P)C(O)Br, reaction energy -28.8 ± 0.6 kcal/mol
* C=S.PN1CNC(Br)O1, reaction energy 16.6 ± 0.6 kcal/mol


Start: O=CCC(=O)COS(=O)(=O)O
* O=CCC1(O)COS(=O)(=O)O1, reaction energy -0.3 ± 0.8 kcal/mol
* O=CC/C(O)=C/OS(=O)(=O)O, reaction energy 10.2 ± 0.8 kcal/mol
* O=CCC(=O)C[OH+]S(=O)(=O)[O-], reaction energy 14.2 ± 0.8 kcal/mol
* O=CCC(=O)CO.O=S(=O)=O, reaction energy 27.8 ± 0.8 kcal/mol
* O=C(/C=C\O)COS(=O)(=O)O, reaction energy -5.8 ± 0.8 kcal/mol


Start: O=C(Cc1ccc(Cl)cc1)Cc1cccs1
* C=C1C=CC(Cl)=CC1.O=C=Cc1cccs1, reaction energy 60.1 ± 1.1 kcal/mol
* ClC1=C[C@H]2O[C@H](Cc3cccs3)C=C2C=C1, reaction energy 36.5 ± 1.1 kcal/mol


Start: CSCC(=O)CP(=O)(O)O
* CS/C=C(/O)CP(=O)(O)O, reaction energy 10.6 ± 0.7 kcal/mol
* CSCC(=O)CP(=O)([O-])[OH2+], reaction energy 30.1 ± 0.7 kcal/mol
* CSC/C(O)=C/P(=O)(O)O, reaction energy 5.4 ± 0.7 kcal/mol
* CSCC(=O)C=P(O)(O)O, reaction energy 29.2 ± 0.7 kcal/mol
* CSC.O=C=CP(=O)(O)O, reaction energy 28.2 ± 0.7 kcal/mol


Start: C=CCC(=O)CC(=O)OC
* COC1=CC(=O)CC(C)O1, reaction energy -1.1 ± 0.4 kcal/mol
* C=CC.COC(=O)C=C=O, reaction energy 21.3 ± 0.4 kcal/mol
* C=CC/C(O)=C\C(=O)OC, reaction energy 4.2 ± 0.4 kcal/mol
* C=CCC(=O)/C=C(\O)OC, reaction energy 18.8 ± 0.4 kcal/mol
* COCC1CC(=O)CC1=O, reaction energy 0.6 ± 0.4 kcal/mol